Calculated reactions, lowest barriers found (gas phase, no zero-point energy; relative to separate molecules; products apart, ions in contact; closed-shell steps only; from a machine-learned potential)

From C1=C2OCP2S1.CC(Cl)=C=N

| product | reaction energy (eV) | barrier (eV) | kind |
|---|---|---|---|
| C[C@@](Cl)(C#N)[C@@H]1SP2CO[C@@H]12 | -3.40 ± 0.03 | 0.28 ± 0.03 | addition |
| C/C(Cl)=C(/[NH-])C12C=[S+]P1CO2 | -0.76 ± 0.09 | 0.51 ± 0.04 | addition |
| C=C(Cl)C(=N)[C@@H]1SP2CO[C@@H]12 | -2.80 ± 0.03 | 0.68 ± 0.03 | addition |


From C#C/C(C)=C/C(=C)F

| product | reaction energy (eV) | barrier (eV) | kind |
|---|---|---|---|
| C#CC(=C)/C=C(\C)F | -0.01 ± 0.02 | 1.69 ± 0.02 | [1,5] hydrogen shift |
| C#CC1(C)C=C(F)C1 | 0.48 ± 0.02 | 1.97 ± 0.02 | ring closure (ring of 4) |
| CC1=C=CCC(F)=C1 | 0.42 ± 0.02 | 2.97 ± 0.09 | ring closure (ring of 6) |
| C#CC(C)=C=C=C.F | 1.50 ± 0.02 | 3.60 ± 0.02 | loss of hydrogen fluoride |
| C=C=C(C)C1C=C1F | 1.74 ± 0.02 | 4.08 ± 0.03 |  |


From C=CC(=S)C=C.FN1OC1CS

| product | reaction energy (eV) | barrier (eV) | kind |
|---|---|---|---|
| C=C/C(=C/C)SSCC1ON1F | -1.18 ± 0.04 | 1.12 ± 0.04 | addition |
| C=CC(=S)CCSCC1ON1F | -0.98 ± 0.04 | 1.54 ± 0.04 | addition |
| C=C/C(=C/C)SC1(CS)ON1F | -0.94 ± 0.04 | 1.91 ± 0.04 | addition |
| C=CC1(C=C)SN1C(=O)CS.F | -3.62 ± 0.04 | 2.03 ± 0.04 |  |


From Cc1c(N)n(C)c2ocnc12

| product | reaction energy (eV) | barrier (eV) | kind |
|---|---|---|---|
| CC1=C([NH-])[NH+](C)c2ocnc21 | 1.91 ± 0.03 | 3.13 ± 0.03 | [1,3] hydrogen shift |
| CC1C(=N)N(C)c2ocnc21 | 0.00 ± 0.03 | 3.25 ± 0.03 | [1,3] hydrogen shift |


From C=CC1C=C(C)CC1

| product | reaction energy (eV) | barrier (eV) | kind |
|---|---|---|---|
| C=C1CC[C@@H]2[C@H](C)[C@H]12 | 0.36 ± 0.01 | 2.39 ± 0.01 |  |
| C#C.CC1C=CCC1 | 1.81 ± 0.01 | 3.32 ± 0.02 | loss of acetylene |


From O=C(Br)C=[N+]([O-])[O-]

| product | reaction energy (eV) | barrier (eV) | kind |
|---|---|---|---|
| O=C1[CH-][N+](=O)O1.[Br-] | 0.52 ± 0.02 | 0.92 ± 0.02 | loss of bromide |
| O=[N+]([O-])C#CO.[Br-] | 1.57 ± 0.02 | 1.86 ± 0.02 | loss of bromide |
| O=[N+]([O-])/C([O-])=C/Br | 0.83 ± 0.02 | 2.05 ± 0.02 |  |
| [O-]C(Br)=C=[N+]([O-])O | 1.89 ± 0.02 | 2.53 ± 0.02 | [1,3] hydrogen shift |


From CO[C@@H]1CCO[C@]1(C)P

| product | reaction energy (eV) | barrier (eV) | kind |
|---|---|---|---|
| COC(CCO)C(C)=P | 0.31 ± 0.03 | 2.15 ± 0.03 |  |
| COCCCOC(C)=P | 0.66 ± 0.03 | 3.70 ± 0.03 |  |


From C[C@@H]1C[C@H](N=O)N1C

| product | reaction energy (eV) | barrier (eV) | kind |
|---|---|---|---|
| C=NC(C)C/C=N/O | -1.02 ± 0.02 | 1.52 ± 0.03 |  |
| CC1CC=[N+]([O-])N1C | -0.60 ± 0.02 | 2.04 ± 0.09 | [1,2] shift of a group |